Calculated relative energies of isomers, kcal/mol (electronic energies, gas phase; best shapes found; ±0.6 kcal/mol)

isomer,energy
CC(=O)c1cnco1,0
[C-]#[N+]/C=C(\O)C(C)=O,27
CC(=O)c1c[nH+][c-]o1,29
CC1N=CC(=C=O)O1,33
CC(=O)C1C#[N+][CH-]O1,69

isomer,energy
C1=C2OCN[SiH]2NCC1,0
C=N[SiH]1NCCCC1=O,0
C=N[SiH]1NCCC=C1O,4
C=CN[SiH](N=C)C(=C)O,16
C=N[SiH](N=C)C(=O)CC,19
C=N/[Si-]=[NH+]/CCCC=O,22
C=N[Si@H]1N2CCC[C@]21O,33
C=N[Si-]1[NH+]2CCCC21O,34

isomer,energy
C=C1CCNC1O,0
C=NC(O)C(=C)C,13
C[C@]12CCN1[C@@H]2O,28

isomer,energy
CC/N=N/C(C)CO[SiH2]C,0
CCNN1[SiH2]COCC1C,23
CCCOC[SiH2]/N=N\CC,44
CCN/N=C(/C)COC[SiH3],45
C/C=N/NC(C)COC[SiH3],47
CC/N=N/C(C)COC[SiH3],47

isomer,energy
CC1(CO)CC=NC1=O,0
C=C1CC(O)N=C1OC,14
COC1=NCC/C1=C\O,15
COC1=NCC=C1CO,17
COC1=NC=CC1CO,20
COCC1=C(O)N=CC1,24
COC1=C(CO)CC=N1,27

isomer,energy
C=C(C)/C(N)=C(\Cl)[SiH2]O,0
CC(C)(C#CCl)N[SiH2]O,12
CC1(C)N/C1=C(/Cl)[SiH2]O,20
CC1(C)[C@H]2N1[C@]2(Cl)[SiH2]O,34
CC(C)=[NH+]/[C-]=C(/Cl)[SiH2]O,42

isomer,energy
CC1(C)CCC(=O)O1,0
CC1(C)CC(=O)CO1,21
CC1(C)C=CC(O)O1,27
CC1(C)C[C@H]2O[C@H]2O1,40
CC1(C)CC(C=O)O1,42
C[C@@]12C[C@@H](O1)[C@H](O)C2,45
C=C(C)C[C@H]1O[C@H]1O,53

isomer,energy
CC(C=C=O)CC#N,0
C#CNC(=O)CC=C,29
CC1C=C=NC(=O)C1,30
CC1C=C=NC(O)=C1,47

isomer,energy
C[C@H]1CCN(C)[C@@H]1C,0
CC1CCCNCC1,0
C=CC(C)CCNC,18
CNCC[C@H]1C[C@@H]1C,23

isomer,energy
Cc1cnco1,0
C=C1C=NCO1,18
[C-]#[N+]/C=C(/C)O,27
C1=N[C@H]2C[C@H]2O1,28
CC=C=NC=O,30
C=C=C/N=C\O,41
CC1[C]N=CO1,67